Substituent effects on [R]CC(=O)Cl with hydrogen chloride (addition), calculated (electronic energies, gas phase; relative to separate molecules; lowest routes found)

R = 4-chlorophenyl: Cl.O=C(Cl)Cc1ccc(Cl)cc1 → OC(Cl)(Cl)Cc1ccc(Cl)cc1

barrier, eV
Cl.O=C(Cl)CF → OC(Cl)(Cl)CF: 1.63 ± 0.02
Cl.O=C(Cl)Cc1ccc(Cl)cc1 → OC(Cl)(Cl)Cc1ccc(Cl)cc1: 1.53 ± 0.04
C#CCCC(=O)Cl.Cl → C#CCCC(O)(Cl)Cl: 1.55 ± 0.02
Cl.O=C(Cl)CO → OCC(O)(Cl)Cl: 1.67 ± 0.02
Cl.O=C(Cl)Cc1cccs1 → OC(Cl)(Cl)Cc1cccs1: 1.45 ± 0.03
CS(=O)CC(=O)Cl.Cl → CS(=O)CC(O)(Cl)Cl: 1.44 ± 0.03
Cl.O=C(O)CC(=O)Cl → O=C(O)CC(O)(Cl)Cl: 1.53 ± 0.02
CC(=O)Cl.Cl → CC(O)(Cl)Cl: 1.53 ± 0.02
Cl.N#CCCC(=O)Cl → N#CCCC(O)(Cl)Cl: 1.58 ± 0.02
COCCC(=O)Cl.Cl → COCCC(O)(Cl)Cl: 1.55 ± 0.03
COCC(=O)Cl.Cl → COCC(O)(Cl)Cl: 1.54 ± 0.02
Cl.O=C(Cl)CB(O)O → OB(O)CC(O)(Cl)Cl: 1.61 ± 0.03
CC(C)CC(=O)Cl.Cl → CC(C)CC(O)(Cl)Cl: 1.50 ± 0.02
Cl.O=C(Cl)COC(F)(F)F → OC(Cl)(Cl)COC(F)(F)F: 1.59 ± 0.03
Cl.N#CCC(=O)Cl → N#CCC(O)(Cl)Cl: 1.60 ± 0.02
Cl.O=C(Cl)Cc1ccccc1 → OC(Cl)(Cl)Cc1ccccc1: 1.46 ± 0.03
C=CCCC(=O)Cl.Cl → C=CCCC(O)(Cl)Cl: 1.55 ± 0.02
Cl.O=C(Cl)CCCl → OC(Cl)(Cl)CCCl: 1.56 ± 0.02
Cl.Nc1ccc(CC(=O)Cl)cc1 → Nc1ccc(CC(O)(Cl)Cl)cc1: 1.58 ± 0.04
Cl.O=C(Cl)CS → OC(Cl)(Cl)CS: 1.45 ± 0.02
C=CCC(=O)Cl.Cl → C=CCC(O)(Cl)Cl: 1.45 ± 0.02
Cl.O=C(Cl)CC(F)F → OC(Cl)(Cl)CC(F)F: 1.52 ± 0.02